Calculated reactions, lowest barriers found (gas phase, no zero-point energy; products apart; closed-shell steps only)

CNC1(C#CBr)CC1=O
- C=C([O-])/C(C#CBr)=[NH+]/C: barrier 0.39 ± 0.03 eV; ΔE = -0.54 ± 0.03 eV
- C=C([O-])/C(C#CBr)=[NH+]\C: barrier 0.49 ± 0.03 eV; ΔE = -0.09 ± 0.03 eV

* * *

CC(C)C1(B(N)O)CC1
- C/C=C(\B(N)O)C(C)C: barrier 2.90 ± 0.09 eV; ΔE = -0.30 ± 0.03 eV
- C=CC(B(N)O)C(C)C: barrier 2.90 ± 0.09 eV; ΔE = -0.19 ± 0.03 eV
- C.C=CC1(B(N)O)CC1: barrier 3.95 ± 0.09 eV; ΔE = 0.87 ± 0.03 eV
- CC(CB(N)O)C1CC1: barrier 4.87 ± 0.03 eV; ΔE = 0.07 ± 0.03 eV

* * *

C/C=C\[C@@H](Br)O[C@@](C)(O)F
- Br.C=C/C=C/OC(C)(O)F: barrier 1.28 ± 0.03 eV; ΔE = 0.77 ± 0.03 eV
- C/C=C\C(Br)OC(C)=O.F: barrier 1.51 ± 0.03 eV; ΔE = -0.01 ± 0.03 eV
- CC[C@H]1O[C@@](C)(F)O[C@@H]1Br: barrier 2.58 ± 0.03 eV; ΔE = -0.58 ± 0.03 eV
- CC(=O)F.CC(O)/C=C/Br: barrier 2.74 ± 0.03 eV; ΔE = 0.32 ± 0.03 eV

* * *

CC(=O)[C@@]1(C)COC(=S)[C@H]1C
- C=CC(=S)OC/C(C)=C(\C)O: barrier 2.68 ± 0.03 eV; ΔE = 1.17 ± 0.03 eV
- C=C(O)[C@@]1(C)COC(=S)[C@H]1C: barrier 2.97 ± 0.03 eV; ΔE = 0.48 ± 0.03 eV
- C[C@@H]1[C@]2(S)CC(=O)[C@@]1(C)CO2: barrier 3.18 ± 0.03 eV; ΔE = 0.11 ± 0.03 eV
- CC(=O)C(C)(CO)C(C)=C=S: barrier 3.46 ± 0.03 eV; ΔE = 1.07 ± 0.03 eV
- CC(=O)[C@@](C)(C=O)[C@H](C)C=S: barrier 3.60 ± 0.04 eV; ΔE = 0.83 ± 0.03 eV
- C=C=O.C[C@@H]1COC(=S)[C@H]1C: barrier 3.97 ± 0.03 eV; ΔE = 1.18 ± 0.03 eV

* * *

FC1(S)CBCPC1
- F.S=C1CBCPC1: barrier 1.75 ± 0.02 eV; ΔE = 0.34 ± 0.02 eV
- F.[SH+]=C1C=[BH-]CPC1: barrier 2.23 ± 0.03 eV; ΔE = 0.43 ± 0.02 eV
- CC1(F)CPCBS1: barrier 2.26 ± 0.02 eV; ΔE = -0.87 ± 0.02 eV
- FC1=CBCPC1.S: barrier 2.83 ± 0.02 eV; ΔE = 0.70 ± 0.02 eV
- FC[BH-]1CPCC1=[SH+]: barrier 2.90 ± 0.02 eV; ΔE = 1.28 ± 0.02 eV
- CPCBCC(F)=S: barrier 3.46 ± 0.03 eV; ΔE = 0.48 ± 0.02 eV
- CBCPCC(F)=S: barrier 3.59 ± 0.02 eV; ΔE = 0.60 ± 0.02 eV

* * *

C=CC(C)(C)C#CC(C)[SiH3]
- CC([SiH3])=C=C1C(C)C1(C)C: barrier 2.11 ± 0.03 eV; ΔE = 0.34 ± 0.03 eV
- C#C.CC(C)=C=CC(C)[SiH3]: barrier 3.01 ± 0.03 eV; ΔE = 1.64 ± 0.03 eV
- C[C@@H]([SiH3])[C@@H]1[C@]23C[C@]12C3(C)C: barrier 3.91 ± 0.03 eV; ΔE = 1.18 ± 0.03 eV

* * *

N=C(Br)N1CC1Cl
- N=C=NCC(Cl)Br: barrier 1.94 ± 0.03 eV; ΔE = -0.82 ± 0.02 eV
- ClC1CN=C(Br)N1: barrier 2.08 ± 0.09 eV; ΔE = -1.41 ± 0.02 eV
- ClC1CNC(Br)=N1: barrier 2.47 ± 0.02 eV; ΔE = -1.30 ± 0.02 eV
- C=[N+]([C-]=N)C(Cl)Br: barrier 3.10 ± 0.02 eV; ΔE = 2.16 ± 0.02 eV

* * *

C=C(O)OC(C)CC=S
- CC1CCSCC(=O)O1: barrier 1.39 ± 0.03 eV; ΔE = -1.52 ± 0.03 eV
- C/C=C\C=S.CC(=O)O: barrier 1.49 ± 0.03 eV; ΔE = -0.65 ± 0.03 eV
- C[C@@H]1C=CSC[C@@H](O)O1: barrier 1.96 ± 0.03 eV; ΔE = -0.64 ± 0.03 eV
- C=C=O.CC(O)CC=S: barrier 1.99 ± 0.03 eV; ΔE = 0.57 ± 0.03 eV
- CC(=O)OC(C)CC=S: barrier 2.13 ± 0.03 eV; ΔE = -1.17 ± 0.03 eV